Lowest calculated barriers found (electronic energies, gas phase; reactants and products apart; closed-shell steps only; machine-learned potential)

C=CC(C)(O)S.O=c1[nH]scc1Cl
→ CC(O)(S)CCn1scc(Cl)c1=O: barrier 54.3 ± 0.9 kcal/mol   energy change -23.7 ± 0.9 kcal/mol  (addition)
O=C=C1CCC(O)C1
→ O.O=C=C1C=CCC1: barrier 69.6 ± 0.3 kcal/mol   energy change 10.1 ± 0.3 kcal/mol  (loss of water)
→ C1C[C@@H]2C[C@H]1O2.[C-]#[O+]: barrier 70.5 ± 0.3 kcal/mol   energy change 17.9 ± 0.3 kcal/mol  (loss of carbon monoxide)
→ OC1C=CCC1.[C-]#[O+]: barrier 74.4 ± 0.3 kcal/mol   energy change -0.9 ± 0.3 kcal/mol  (loss of carbon monoxide)
→ CC(=C=O)CCC=O: barrier 85.2 ± 0.3 kcal/mol   energy change 5.9 ± 0.3 kcal/mol
→ CCC(=C=O)CC=O: barrier 88.1 ± 0.3 kcal/mol   energy change 5.9 ± 0.3 kcal/mol
→ OC1=C2C[C@H](O)C[C@@H]12: barrier 102.2 ± 0.3 kcal/mol   energy change 51.6 ± 0.3 kcal/mol
→ O=C1O[C@H]2CC[C@@H]1C2: barrier 115.8 ± 0.3 kcal/mol   energy change -28.9 ± 0.3 kcal/mol
Fc1c(Cl)nnp1S.S=C1CSC1S
→ FC1=C(Cl)NN(SC2=CSC2S)P1S: barrier 22.1 ± 1.0 kcal/mol   energy change -13.2 ± 1.0 kcal/mol  (addition)
→ Fc1c(Cl)nnp1S[C@]1(S)CS[C@H]1S: barrier 27.2 ± 1.0 kcal/mol   energy change -19.5 ± 1.0 kcal/mol  (addition)
→ F[C@H]1C(Cl)=NN(S[C@@H]2SCC2=S)P1S: barrier 32.3 ± 1.0 kcal/mol   energy change -27.8 ± 1.0 kcal/mol  (addition)
C[C@H]1C[C@@H](F)[C@@H](C)C1(C)C
→ C[C@H]1C=C[C@@H](C)C1(C)C.F: barrier 56.8 ± 0.7 kcal/mol   energy change 14.9 ± 0.7 kcal/mol  (loss of hydrogen fluoride)
→ C=CC(C)(C)[C@H](C)[C@@H](C)F: barrier 94.5 ± 2.1 kcal/mol   energy change 20.8 ± 0.7 kcal/mol